Ring opening, calculated (gas phase, electronic energies; machine-learned potential)

(barrier, reaction energy; eV)
OCC1=CNCO1 → C=[NH+]/C=C(\[O-])CO: 1.00 ± 0.02, 0.24 ± 0.02
C=C(S)C1=C(C)[C@H](S)[C@@H]1[SiH2]C → C=C(S)C(=C/[SiH2]C)/C(C)=C/S: 1.21 ± 0.03, -0.19 ± 0.03
C[SiH2][C@]1(C)PS[C@H]1O → C[SiH2]C(C)(C=[OH+])P[S-]: 1.24 ± 0.02, 0.51 ± 0.02
C#CC1=C(C(=O)O)NC1 → C#CC(=C)C(=N)C(=O)O: 1.30 ± 0.03, -0.55 ± 0.03
NC1=C(F)CC1=S → C=C(F)C(N)=C=S: 1.38 ± 0.02, 0.35 ± 0.02
C[C@]12CN[C@H]1C(=S)SC=N2 → C/C1=N/C=[S+]\C([S-])=C/NC1: 1.41 ± 0.03, 1.37 ± 0.03
CCC1C=C(OC)C1=O → CC/C=C/C(=C=O)OC: 1.43 ± 0.02, 0.54 ± 0.02
C=C(C)C1=NOC1 → C=C(C)C(=C)N=O: 1.65 ± 0.02, 0.28 ± 0.09
CN(N)C1CN1 → [CH2-]/[NH+]=C/N(C)N: 1.82 ± 0.02, 1.06 ± 0.02
C1=C2CCCC2=NCC1 → C=CC1=C(N=C)CCC1: 1.84 ± 0.03, 0.89 ± 0.03